Lowest calculated barriers found (electronic energies, gas phase; products apart; closed-shell steps only; machine-learned potential)

CBN1CCC1Br
  C[BH2-][N+]1=C(Br)CC1   activation energy 271 ± 2 kJ/mol, energy change 148 ± 2 kJ/mol  ([1,3] hydrogen shift)
  C[BH2-][N+]1=CCC1Br   activation energy 297 ± 2 kJ/mol, energy change 162 ± 2 kJ/mol  ([1,3] hydrogen shift)
  C=CBr.C=NBC   activation energy 317 ± 9 kJ/mol, energy change 120 ± 2 kJ/mol  (retro-[2+2] cycloaddition)
  C[BH-](Br)[NH+]1C=CC1   activation energy 378 ± 2 kJ/mol, energy change 36 ± 2 kJ/mol

* * *

CC(CN=N)OCO
  CC(C[NH+]=N)OC[O-]   activation energy 193 ± 2 kJ/mol, energy change 182 ± 2 kJ/mol  ([1,6] hydrogen shift)
  C=O.CC(O)CN=N   activation energy 200 ± 2 kJ/mol, energy change 68 ± 2 kJ/mol  (loss of formaldehyde)
  C=CCN=N.OCO   activation energy 330 ± 2 kJ/mol, energy change 80 ± 2 kJ/mol